Calculated barriers for different R in [R]C1CO1 with methylamine (electronic energies, gas phase; relative to separate molecules; lowest routes found; from a machine-learned potential, ±0.6 kcal/mol)

R = hydroxymethyl: CN.OCC1CO1 → CNC(CO)CO

| R | barrier (kcal/mol) | reaction energy (kcal/mol) |
|---|---|---|
| hydroxymethyl | 43 | -32 |
| oxiranyl | 46 | -33 |
| trifluoromethoxy | 47 | -37 |
| tert-butyl | 49 | -28 |
| H | 49 | -34 |